Easiest reactions found, calculated (gas phase, no zero-point energy; products apart, ions in contact; closed-shell steps only; machine-learned potential)

**C/[O+]=C(\O)CC(F)F**
→ C[O+]1[C@H](F)C[C@]1(O)F: Ea = 50 ± 1 kcal/mol, energy change 27 ± 1 kcal/mol
→ C[OH+]C(=O)CC(F)F: Ea = 53 ± 1 kcal/mol, energy change 17 ± 1 kcal/mol  ([1,3] shift of a group)
→ C/[O+]=C(O)/C=C\F.F: Ea = 60 ± 1 kcal/mol, energy change 6 ± 1 kcal/mol  (loss of hydrogen fluoride)


**C/C(C#N)=N\C(C)Cl**
→ C=C(C#N)/N=C/C.Cl: Ea = 41 ± 1 kcal/mol, energy change 12 ± 1 kcal/mol  (loss of hydrogen chloride)
→ C=C/N=C(\C)C#N.Cl: Ea = 42 ± 1 kcal/mol, energy change 17 ± 1 kcal/mol  (loss of hydrogen chloride)
→ C=C(C#N)/N=C\C.Cl: Ea = 44 ± 1 kcal/mol, energy change 17 ± 1 kcal/mol  (loss of hydrogen chloride)
→ C.C=C(C#N)/N=C\Cl: Ea = 81 ± 1 kcal/mol, energy change 20 ± 1 kcal/mol  (loss of methane)
→ CC(=C=N)N1CC1Cl: Ea = 102 ± 1 kcal/mol, energy change 45 ± 1 kcal/mol


**CCC(CO)C(C)C**
→ C=C(CC)C(C)C.O: Ea = 72 ± 1 kcal/mol, energy change 9 ± 1 kcal/mol  (loss of water)
→ CCC=C(C)C.CO: Ea = 90 ± 2 kcal/mol, energy change 22 ± 1 kcal/mol  (loss of methanol)
→ C=O.CCCC(C)C: Ea = 90 ± 1 kcal/mol, energy change 17 ± 1 kcal/mol  (loss of formaldehyde)


**CC/C(=N/O)C(N)=O**
→ CCC(=C=O)N=O.N: Ea = 52 ± 1 kcal/mol, energy change 48 ± 1 kcal/mol  (loss of ammonia)
→ CC/C=N/O.N=C=O: Ea = 83 ± 1 kcal/mol, energy change 17 ± 1 kcal/mol  (loss of isocyanic acid)


**C=COC(O)C/C(O)=C/C**
→ C/C=C(\O)CC=O.CC=O: Ea = 33 ± 1 kcal/mol, energy change 4 ± 1 kcal/mol  (loss of acetaldehyde)
→ C/C=C(\O)CC=O.C=CO: Ea = 46 ± 1 kcal/mol, energy change 13 ± 1 kcal/mol
→ C/C=C(O)/C=C\O.CC=O: Ea = 52 ± 1 kcal/mol, energy change 7 ± 1 kcal/mol  (loss of acetaldehyde)
→ C/C=C(O)/C=C/O.C=CO: Ea = 69 ± 1 kcal/mol, energy change 19 ± 1 kcal/mol
→ C/C=C1/CC(O)OCCO1: Ea = 73 ± 1 kcal/mol, energy change -4 ± 1 kcal/mol
→ C=CO/C=C/C(O)=C/C.O: Ea = 73 ± 1 kcal/mol, energy change 18 ± 1 kcal/mol  (loss of water)


**COC(C)/C(Cl)=N/PC**
→ C/C=C(\Cl)NPC.C=O: Ea = 57 ± 1 kcal/mol, energy change 20 ± 1 kcal/mol  (loss of formaldehyde)
→ CP/N=C/C(C)OCCl: Ea = 71 ± 1 kcal/mol, energy change 5 ± 1 kcal/mol
→ COC(C)/C=N/P(C)Cl: Ea = 71 ± 1 kcal/mol, energy change -19 ± 1 kcal/mol
→ CO/C(C)=C(\Cl)NPC: Ea = 71 ± 1 kcal/mol, energy change 9 ± 1 kcal/mol  ([1,3] hydrogen shift)


**S=C1C=C(CS)S1**
→ S=C=CC(=S)CS: Ea = 10 ± 1 kcal/mol, energy change -1 ± 1 kcal/mol  (ring opening)
→ S=C1CC2(CS2)S1: Ea = 47 ± 1 kcal/mol, energy change -7 ± 1 kcal/mol
→ SC1=CC2(CS2)S1: Ea = 55 ± 1 kcal/mol, energy change 7 ± 1 kcal/mol
→ C#CCS.S=C=S: Ea = 59 ± 2 kcal/mol, energy change 11 ± 1 kcal/mol  (retro-[2+2] cycloaddition)
→ S/C=C1/C=C(S)S1: Ea = 71 ± 1 kcal/mol, energy change 5 ± 1 kcal/mol  ([1,5] hydrogen shift)


**CNOCCCOC**
→ C=N.COCCCO: Ea = 59 ± 1 kcal/mol, energy change -18 ± 1 kcal/mol
→ CN.COCCC=O: Ea = 73 ± 1 kcal/mol, energy change -26 ± 1 kcal/mol  (loss of methylamine)


**CP(C)(=O)c1ccc(CO)cc1**
→ C=P(C)(O)c1ccc(CO)cc1: Ea = 58 ± 1 kcal/mol, energy change 36 ± 1 kcal/mol  ([1,3] hydrogen shift)
→ C=O.CP(C)(=O)c1ccccc1: Ea = 92 ± 1 kcal/mol, energy change 20 ± 1 kcal/mol  (loss of formaldehyde)


**C#C/C(=C/C)C(=C)[SiH3]**
→ C#C/C(C=C)=C(/C)[SiH3]: Ea = 37 ± 1 kcal/mol, energy change -2 ± 1 kcal/mol  ([1,5] hydrogen shift)
→ C#CC1=C([SiH3])CC1C: Ea = 44 ± 1 kcal/mol, energy change 3 ± 1 kcal/mol  (ring closure (ring of 4))
→ C=C1[SiH2]C=C=C1CC: Ea = 72 ± 1 kcal/mol, energy change 10 ± 1 kcal/mol


**FCCC1=CN1**
→ N=C=CCCF: Ea = 26 ± 2 kcal/mol, energy change -47 ± 1 kcal/mol
→ C=CC1=CN1.F: Ea = 62 ± 1 kcal/mol, energy change 8 ± 1 kcal/mol  (loss of hydrogen fluoride)
→ FC/C=C1C=N\1.[H][H]: Ea = 64 ± 1 kcal/mol, energy change 14 ± 1 kcal/mol  (loss of hydrogen)


**Cc1ccc(N)cc1**
→ CC1=CCC(=N)C=C1: Ea = 81 ± 1 kcal/mol, energy change 26 ± 1 kcal/mol  ([1,3] hydrogen shift)
→ NC1=C[C@H]2C[C@H]2C=C1: Ea = 88 ± 2 kcal/mol, energy change 38 ± 1 kcal/mol
→ CC1=C[C@H]2N[C@H]2C=C1: Ea = 89 ± 2 kcal/mol, energy change 43 ± 1 kcal/mol
→ CC1C=CC(=N)C=C1: Ea = 108 ± 1 kcal/mol, energy change 25 ± 1 kcal/mol  ([1,5] hydrogen shift)